Isomers, calculated energies in eV (electronic energies, gas phase; best shapes found; from a machine-learned potential, ±0.03 eV)

| isomer | energy |
|---|---|
| C=C1NC(C)CC(=N)O1 | 0.00 |
| CC(=O)NC(C)C=C=N | 0.05 |
| C=C1NC(C)C=C(N)O1 | 0.30 |
| C=C/C=C(/N)OC(C)=N | 0.35 |
| CC1=C[C@@]2(N)O[C@@]2(C)N1 | 0.36 |
| C=C(O)NC(C)C=C=N | 1.17 |

| isomer | energy |
|---|---|
| CC#CC/N=C(/C)OC | 0.00 |
| C=C(OC)N1C/C1=C\C | 0.77 |
| C=C=C1CN1C(C)OC | 1.43 |

| isomer | energy |
|---|---|
| NCC(=O)/C=N\C=C(\F)Cl | 0.00 |
| N\C=C(O)/C=N\C=C(/F)Cl | 0.30 |
| NC/C([O-])=C/[N+]#CC(F)Cl | 0.82 |
| NC/C(O)=C/N=C=C(F)Cl | 0.85 |
| NCC(O)(Cl)/C=N\C#CF | 1.70 |

| isomer | energy |
|---|---|
| C[C@@]1(F)OCO[C@H]1N | 0.00 |
| C[C@]1(N)OCO[C@@H]1F | 0.07 |
| CC(F)(C=N)OCO | 0.48 |
| C=C(F)C(N)OCO | 1.04 |

| isomer | energy |
|---|---|
| CN(O[SiH3])C(=S)C(S)Cl | 0.00 |
| CN(O)C(=S)C([SiH3])(S)Cl | 0.69 |
| C[NH+](O)C1([S-])SC1([SiH3])Cl | 1.51 |

| isomer | energy |
|---|---|
| C=C(C)C(=C=O)C(C)F | 0.00 |
| C=C1C[C@@]1(C=O)[C@@H](C)F | 0.84 |
| C[C@@H](F)[C@]12C[C@@]1(C)C2=O | 0.91 |